Ring closure (ring of 6), calculated barrier and reaction energy (gas phase, electronic energies; closed-shell steps only)

barrier, reaction energy in eV
C=N/C(C)=C(/CC)C(=C)OC>>CCC1=C(OC)CCN=C1C  1.36 ± 0.03  -1.09 ± 0.03
C[C+]1CCC(c2cccs2)C1>>C[C@@]12CC[C@@H](C1)C1=[S+][C@H]2C=C1  2.18 ± 0.04  1.67 ± 0.03
C=C/C(Cl)=C(/CC)C(C)=S>>CCC1=C(C)SCC=C1Cl  0.64 ± 0.03  -0.78 ± 0.03
C[C+]1CCC(CC#N)C1>>C[C@@]12CC[C@@H](CC#[N+]1)C2  0.15 ± 0.03  0.14 ± 0.03
C=CSCN=C=C=S>>S=C=C1CC=[S+]C[N-]1  0.65 ± 0.09  0.20 ± 0.09
C=C/C=[O+]\C(C)=O>>CC1=[O+]CC=CO1  0.60 ± 0.01  -0.49 ± 0.01
C[C+]1CCC(c2ccco2)C1>>C[C@@]12CC[C@@H](C1)C1=[O+][C@@H]2C=C1  2.04 ± 0.02  1.52 ± 0.02
C#CC(=C=C=C)SC>>CSC1=C=CCC#C1  2.22 ± 0.03  1.80 ± 0.03
C[C+]1CCC(c2cccs2)C1>>C[C@@]12CC[C@@H](C1)C1=[S+][C@@H]2C=C1  2.56 ± 0.04  1.97 ± 0.03